Loss of methylamine: 10 computed examples (electronic energies, gas phase; products apart; closed-shell steps only; from a machine-learned potential)

(barrier, reaction energy; kcal/mol)
C=CC#CC(C)(O)NC | C=CC#CC(C)=O.CN | 38 ± 1 | +9 ± 1
CNN1C=C(O)C1 | CN.OC1=CN=C1 | 57 ± 2 | +26 ± 1
CCC(=O)C(C)ONC | CCC(=O)C(C)=O.CN | 58 ± 1 | -27 ± 1
CNN1C=C(O)C1 | CN.O=C1C=NC1 | 65 ± 1 | -19 ± 1
CCC(NC)PC | C/C=C/PC.CN | 69 ± 1 | +15 ± 1
CNC1(C)SSN=C1C | C=C1SSN=C1C.CN | 70 ± 1 | +19 ± 1
CC[Si](C)(F)CN | C/C=[Si](/C)F.CN | 92 ± 1 | +56 ± 1
CN/C=C(\C)SC(O)CN | CN.CN/C=C(\C)SC=O | 94 ± 1 | +10 ± 1
CC(O)(C#CCO)CN | CC(=O)C#CCO.CN | 98 ± 1 | +17 ± 1
N=C(/C=N/CF)CN | CN.N#C/C=N/CF | 102 ± 1 | +15 ± 1